Calculated reaction energies (gas phase, electronic energies; products apart; closed-shell steps only; ±2 kJ/mol)

Start: CC1CCC=C=C1N

| product | reaction energy (kJ/mol) |
|---|---|
| CC1CCC=CC1=N | -179 |
| C#C/C(N)=C\C.C=C | +97 |
| C/C=C\CC=C=CN | +8 |
| NC1=C[C@@H]2CC[C@H]1C2 | -163 |

---

Start: CC1CC=CC(OO)=N1

| product | reaction energy (kJ/mol) |
|---|---|
| CC1=NC(OO)=CCC1 | +29 |
| CC1C=C(OO)N=CC1 | +50 |